Calculated reaction energies (electronic energies, gas phase; relative to separate molecules; products apart, ions in contact; closed-shell steps only)

Reactions of CSP(F)C1CO1
- CSC1COP1F: ΔE = -19.3 ± 0.5 kcal/mol
- CSP(F)CC=O: ΔE = -25.0 ± 0.5 kcal/mol
- CSP(F)#CCO: ΔE = +41.1 ± 0.5 kcal/mol
- CS/P=C1\CO1.F: ΔE = +42.9 ± 0.5 kcal/mol

Reactions of C[O+](COCC1CCC1)[B-](F)(F)F
- CF.FB(F)OCOCC1CCC1: ΔE = +21.8 ± 0.9 kcal/mol

Reactions of C[C@@H]1[C@H](PN)C[C@H]1C
- C/C=C\PN.C=CC: ΔE = +21.9 ± 0.6 kcal/mol
- CC(C)C(C)/C=P/N: ΔE = -7.5 ± 0.6 kcal/mol
- C[C@@H]1CC[C@H]1C.N=P: ΔE = +32.5 ± 0.6 kcal/mol

Reactions of C=NC(=N)CC.OCC(Cl)CS
- C=N[C@](N)(CC)OC[C@@H](Cl)CS: ΔE = -12.2 ± 0.8 kcal/mol

Reactions of O=C(O)CC(CCl)C(=O)O
- O=C1OC(O)(O)CC1CCl: ΔE = +9.8 ± 0.7 kcal/mol
- O=C1CC(CCl)C(O)(O)O1: ΔE = +9.6 ± 0.7 kcal/mol
- O.O=C1CC(CCl)C(=O)O1: ΔE = +14.6 ± 0.7 kcal/mol
- OC1=CC(CCl)C(O)(O)O1: ΔE = +33.7 ± 0.7 kcal/mol
- C=C(CC(=O)O)C(=O)O.Cl: ΔE = +17.8 ± 0.7 kcal/mol
- O=C(O)CCCCl.O=C=O: ΔE = -6.1 ± 0.7 kcal/mol
- O=C(O)C(C=C(O)O)CCl: ΔE = +22.4 ± 0.7 kcal/mol
- O=C(O)CC(CCl)=C(O)O: ΔE = +22.2 ± 0.7 kcal/mol

Reactions of CCC1=CSC(C)O1
- C/C=[S+]\C=C(/[O-])CC: ΔE = +24.3 ± 0.6 kcal/mol
- C=CO/C(=C\S)CC: ΔE = +21.2 ± 0.6 kcal/mol
- CCC1C=[S+][C-](C)O1: ΔE = +40.4 ± 0.6 kcal/mol
- C=CSCC(=O)CC: ΔE = +3.2 ± 0.6 kcal/mol
- C=COC(C=S)CC: ΔE = +24.3 ± 0.6 kcal/mol

Reactions of C=C1CC(C)(NC)CC1=S
- C=C(C)C(=S)C/C(C)=N/C: ΔE = +8.5 ± 0.7 kcal/mol
- C.C=C1C/C(=N\C)CC1=S: ΔE = +14.7 ± 0.7 kcal/mol
- C.C=C1C/C(=N/C)CC1=S: ΔE = +14.6 ± 0.7 kcal/mol

Reactions of OCC1=C=C(F)C(Cl)CN1
- FC1=C[C@]2(CO2)NC[C@H]1Cl: ΔE = -21.5 ± 0.7 kcal/mol
- OCc1cc(F)cc[nH+]1.[Cl-]: ΔE = -39.7 ± 0.7 kcal/mol
- C=N.OCC#C/C(F)=C\Cl: ΔE = +28.6 ± 0.7 kcal/mol
- C=N.OCC#C/C(F)=C/Cl: ΔE = +27.7 ± 0.7 kcal/mol
- C=CCl.N=C(C#CF)CO: ΔE = +34.8 ± 0.7 kcal/mol
- OC[C@H]1C2=C(F)[C@H](Cl)CN21: ΔE = +19.5 ± 0.7 kcal/mol
- F.OCC1=C=C=C(Cl)CN1: ΔE = +45.6 ± 0.7 kcal/mol

Reactions of B[BH-]1CC(=C=C)C(C)=[O+]1
- BB1CC(C=C)=C(C)O1: ΔE = -41.5 ± 0.6 kcal/mol

Reactions of N=CC/N=c1/cnnc[nH]1
- NC1CN1c1cnncn1: ΔE = +4.7 ± 0.7 kcal/mol
- C=N.C=Nc1cnncn1: ΔE = +21.4 ± 0.7 kcal/mol
- N=CC/N=C1/C2N=NCN12: ΔE = +42.8 ± 0.7 kcal/mol

Reactions of COC(C)C(=O)O
- C=CC(=O)O.CO: ΔE = +16.5 ± 0.3 kcal/mol
- COC(=O)C(C)O: ΔE = -2.8 ± 0.3 kcal/mol
- CCOC.O=C=O: ΔE = -5.3 ± 0.3 kcal/mol
- COC(C)=C(O)O: ΔE = +24.1 ± 0.3 kcal/mol
- COC(C)=C=O.O: ΔE = +45.8 ± 0.3 kcal/mol

Reactions of C[C@H]1N=C=C[C@@](C)(Cl)O1
- C/C(Cl)=C/C#N.CC=O: ΔE = -31.1 ± 0.6 kcal/mol
- C/C(Cl)=C\C#N.CC=O: ΔE = -31.8 ± 0.6 kcal/mol
- C#C/N=C/C.CC(=O)Cl: ΔE = -2.0 ± 0.6 kcal/mol
- CC1=C=C=NC(C)O1.Cl: ΔE = +34.8 ± 0.6 kcal/mol